Loss of methylamine, calculated (electronic energies, gas phase; products apart; closed-shell steps only; from a machine-learned potential, ±0.6 kcal/mol)

(reaction energy; kcal/mol)
- CN/N=C/C(C)C=N → CC(C#N)C=N.CN: -14.3
- C=C(CC)CCCC(C)NC → C=CCCCC(=C)CC.CN: +19.8
- CNC(C)(C)CC(C)Cl → C=C(C)CC(C)Cl.CN: +17.8
- CC/C(C#N)=C(\O)CNC → C=C(O)/C(C#N)=C\C.CN: +25.9
- CCC(=S)C(=N)CN → CCC(=S)C#N.CN: +15.2